Lowest calculated barriers found (gas phase, electronic energies; reactants and products apart)

**OC(Cl)=C=C=NCS**
- C=S.N#C/C=C(/O)Cl: Ea = 21.5 ± 0.6 kcal/mol, energy change -14.6 ± 0.6 kcal/mol
- Cl.O=C=C=C=NCS: Ea = 26.5 ± 0.6 kcal/mol, energy change -6.5 ± 0.6 kcal/mol
- O=C(Cl)C=C=NCS: Ea = 33.3 ± 0.6 kcal/mol, energy change -32.8 ± 0.6 kcal/mol

* * *

**C=C(F)C(=S)Cl.CP(S)CC=S**
- CP(S)CC1SCC(F)=C(Cl)S1: Ea = 4.3 ± 0.8 kcal/mol, energy change -31.8 ± 0.8 kcal/mol
- CP(CC=S)SC/C(F)=C(\S)Cl: Ea = 16.3 ± 0.8 kcal/mol, energy change -15.3 ± 0.8 kcal/mol
- CP(S)/C=C\SC(C)(F)C(=S)Cl: Ea = 27.4 ± 0.8 kcal/mol, energy change -21.8 ± 0.8 kcal/mol
- C=C(F)C(S)(Cl)SP(C)CC=S: Ea = 30.0 ± 0.8 kcal/mol, energy change -12.8 ± 0.8 kcal/mol

* * *

**N/C=C(\CCCl)C(=O)CS**
- N/C=C(\CCCl)C1(O)CS1: Ea = 27.6 ± 0.7 kcal/mol, energy change 15.7 ± 0.7 kcal/mol
- C=C/C(=C\N)C(=O)CS.Cl: Ea = 56.6 ± 0.7 kcal/mol, energy change 20.4 ± 0.7 kcal/mol
- N/C=C(CCCl)/C(O)=C\S: Ea = 63.5 ± 0.7 kcal/mol, energy change 16.0 ± 0.7 kcal/mol
- C=S.NCC(=C=O)CCCl: Ea = 66.7 ± 0.7 kcal/mol, energy change 46.9 ± 0.7 kcal/mol

* * *

**C=C1C=CN=N1.NCc1nc(Cl)co1**
- C=C1NN=CC1NCc1nc(Cl)co1: Ea = 39.8 ± 1.0 kcal/mol, energy change -14.6 ± 1.0 kcal/mol

* * *

**C=C1CC=C1PCl**
- C=C=C(C=C)PCl: Ea = 38.9 ± 0.5 kcal/mol, energy change 2.1 ± 0.5 kcal/mol
- C=C1C[C@@H]2[C@H]1P2Cl: Ea = 50.4 ± 2.1 kcal/mol, energy change -5.9 ± 0.5 kcal/mol
- C=C1CC/C1=P/Cl: Ea = 57.9 ± 0.5 kcal/mol, energy change -9.1 ± 0.5 kcal/mol
- C[C@@]12C[C@H]1/C2=P\Cl: Ea = 59.7 ± 0.5 kcal/mol, energy change 11.7 ± 0.5 kcal/mol
- CC1=CC=C1PCl: Ea = 82.3 ± 0.5 kcal/mol, energy change 28.1 ± 0.5 kcal/mol
- Cl[PH]#C[C@]12C[C@@H]1C2: Ea = 92.4 ± 0.5 kcal/mol, energy change 65.6 ± 0.5 kcal/mol

* * *

**C/C=C/O/C(Br)=C\CC**
- C#CC.CCCC(=O)Br: Ea = 51.5 ± 0.6 kcal/mol, energy change 6.8 ± 0.6 kcal/mol
- C/C=C/C(=O)Br.C=CC: Ea = 61.5 ± 0.6 kcal/mol, energy change -5.6 ± 0.6 kcal/mol
- CC/C=C(/Br)C(C)C=O: Ea = 72.1 ± 0.6 kcal/mol, energy change -16.7 ± 0.6 kcal/mol
- C#CC.CC/C=C(\O)Br: Ea = 78.3 ± 0.6 kcal/mol, energy change 26.8 ± 0.6 kcal/mol
- CC[C@@H]1OC(Br)=C[C@@H]1C: Ea = 92.6 ± 0.7 kcal/mol, energy change -18.3 ± 0.6 kcal/mol